Lowest calculated barriers found (electronic energies, gas phase; relative to separate molecules; closed-shell steps only; ±0.8 kcal/mol)

Reactions of ClC/C=C/c1ccccc1.O
- OC(CCl)Cc1ccccc1: reaction energy -13 kcal/mol, Ea = 58 kcal/mol  (addition)
- OC1C=C(/C=C/CCl)C=CC1: reaction energy 20 kcal/mol, Ea = 71 kcal/mol  (addition)
- OC1(/C=C/CCl)C=CC=CC1: reaction energy 24 kcal/mol, Ea = 74 kcal/mol  (addition)
- O[C@@H]1C=CC=C[C@H]1/C=C/CCl: reaction energy 25 kcal/mol, Ea = 76 kcal/mol  (addition)
- OC(/C=C1\C=CC=CC1)CCl: reaction energy 19 kcal/mol, Ea = 83 kcal/mol  (addition)